Calculated reaction energies (electronic energies, gas phase; products apart; closed-shell steps only; machine-learned potential)

[NH2+]=C1S[BH-]2CC21
* NC1=CCBS1, ΔE = -16.8 ± 0.4 kcal/mol
* [NH2+]=C1C=[BH-]CS1, ΔE = -11.2 ± 0.4 kcal/mol
* N=C1[SH+][BH-]2CC21, ΔE = +33.4 ± 0.4 kcal/mol


C=C1CC[C@@H]2[C@@H](CC)[C@H]12
* C/C=C\C1C=C(C)CC1, ΔE = -6.0 ± 0.4 kcal/mol
* C=C1CCC/C1=C/CC, ΔE = -5.0 ± 0.4 kcal/mol
* CC[C@H]1CC2=C[C@@H]1CC2, ΔE = +61.7 ± 2.0 kcal/mol
* CC[C@@]12[C@H]3[C@@H]1CC[C@]32C, ΔE = +15.8 ± 0.4 kcal/mol


CC1(C)CCC(O)=C1Cl
* CC1(C)CCC(=O)C1Cl, ΔE = -6.2 ± 0.6 kcal/mol
* C.CC1=C(Cl)C(O)=CC1, ΔE = +18.6 ± 0.6 kcal/mol
* CCC(C)(C)C(Cl)=C=O, ΔE = +20.8 ± 0.6 kcal/mol
* CC1(C)CC=C([OH2+])[C-]1Cl, ΔE = +95.4 ± 0.6 kcal/mol


CO[C]Cc1ccc(OC)cc1
* CO/C=C\c1ccc(OC)cc1, ΔE = -51.6 ± 0.5 kcal/mol
* CO[C]CC1=CCC(OC)=C=C1, ΔE = +77.0 ± 0.6 kcal/mol